Computed reactions and their energies (electronic energies, gas phase; products apart, ions in contact; closed-shell steps only; machine-learned potential)

C=NCC(C)(Cl)CC
* C=NCC(=C)CC.Cl, ΔE = 0.97 ± 0.02 eV  (loss of hydrogen chloride)
* C=N/C=C(/C)CC.Cl, ΔE = 0.70 ± 0.02 eV  (loss of hydrogen chloride)
* C=N/C=C(\C)CC.Cl, ΔE = 0.70 ± 0.02 eV  (loss of hydrogen chloride)
* C=NC/C(C)=C\C.Cl, ΔE = 0.93 ± 0.02 eV  (loss of hydrogen chloride)
* C=NC/C(C)=C/C.Cl, ΔE = 0.91 ± 0.02 eV  (loss of hydrogen chloride)
* C/C=C(/C)Cl.C=NC, ΔE = 1.08 ± 0.02 eV
* C/C=C(\C)Cl.C=NC, ΔE = 1.14 ± 0.02 eV
* C=C(Cl)CC.C=NC, ΔE = 1.20 ± 0.02 eV

---

C=C=C1CCOC(C)(C)N1
* C=CC1=NC(C)(C)OCC1, ΔE = -0.99 ± 0.03 eV  ([1,3] hydrogen shift)
* C=CC(=N)CCOC(=C)C, ΔE = -0.01 ± 0.03 eV

---

COCC(C=O)C(C)=O
* C=C1O[C@@H](O)[C@@H]1COC, ΔE = 0.97 ± 0.02 eV
* COC/C(=C/O)C(C)=O, ΔE = -0.22 ± 0.02 eV  ([1,3] hydrogen shift)
* COC/C(=C\O)C(C)=O, ΔE = -0.10 ± 0.02 eV  ([1,3] hydrogen shift)
* C=C(O)C(C=O)COC, ΔE = 0.48 ± 0.02 eV  ([1,3] hydrogen shift)

---

CCN1OCC(C#N)C1(C)C
* C/C=N/C(C)(C)C(C#N)CO, ΔE = -1.27 ± 0.03 eV
* C=C(C)N(CC)OCC=C=N, ΔE = 1.83 ± 0.03 eV
* C=C(C#N)C(C)(C)N(O)CC, ΔE = 0.44 ± 0.03 eV

---

[BH3-]O[P+](O)(O)OC(=O)Cc1ccc(OC)cc1
* BO[PH](O)(O)OC(=O)Cc1ccc(OC)cc1, ΔE = 0.21 ± 0.05 eV  ([1,3] hydrogen shift)

---

CC/C=[O+]\CC1CCC1
* CC/C=[O+]\C1CCCC1, ΔE = -1.02 ± 0.02 eV
* C=C.C=[O+]CC1CCC1, ΔE = 1.42 ± 0.02 eV  (loss of ethylene)